C#CCS(=O)(=O)Cl with 5 partners: lowest computed barriers found (gas phase, electronic energies; reactants and products apart; machine-learned potential, ±3 kJ/mol)

| partner | products | barrier (kJ/mol) | reaction energy (kJ/mol) |
|---|---|---|---|
| methanethiol | C#CCS(=O)(=O)SC.Cl | 175 | -16 |
| furan | O=S(=O)(Cl)CC1=C[C@@H]2C=C[C@H]1O2 | 97 | -75 |
| vinyl alcohol | O=CC/C=C/CS(=O)(=O)Cl | 113 | -202 |
| dimethylamine | [CH-]=C(CS(=O)(=O)Cl)[NH+](C)C | 109 | 82 |
| formic acid | O=CO/C=C/CS(=O)(=O)Cl | 137 | -127 |